Calculated barriers (gas phase, electronic energies; relative to separate molecules)

BCN(C)O.CNCC(N)=S

| product | barrier (kcal/mol) | kind |
|---|---|---|
| BCN(C)OC(N)(S)CNC | 36.4 ± 0.8 | addition |


C=C(NCO)C(C)O

| product | barrier (kcal/mol) | kind |
|---|---|---|
| C=O.CC(=N)C(C)O | 33.8 ± 0.6 | loss of formaldehyde |
| C=C(N)C(C)O.C=O | 48.1 ± 0.6 | loss of formaldehyde |
| C/C(=N/CO)C(C)O | 67.2 ± 0.6 | [1,3] hydrogen shift |


NN=C=C1CC1.NP1CC1F

| product | barrier (kcal/mol) | kind |
|---|---|---|
| N[N-]C([NH2+]P1CC1F)=C1CC1 | 26.1 ± 0.8 | addition |
| N/N=C(\NP1CC1F)C1CC1 | 32.9 ± 0.8 | addition |
| N/N=C1\C(F)CP(N)C12CC2 | 39.6 ± 0.8 |  |
| N/N=C1/CP(N)C(F)C12CC2 | 58.7 ± 2.1 |  |


O=C=C(F)C1CCO1

| product | barrier (kcal/mol) | kind |
|---|---|---|
| O=C1OCCC=C1F | 30.3 ± 0.6 | [1,3] shift of a group |
| O=CC/C=C(/F)C=O | 44.3 ± 0.6 |  |
| [O-]/C(F)=C1/C2CC[O+]12 | 50.4 ± 0.6 |  |
| C=CC(F)=C=O.C=O | 54.8 ± 2.1 | retro-[2+2] cycloaddition |
| C1=COC1.OC#CF | 79.7 ± 0.6 |  |


CC/C=C/N.CCC(=S)OO

| product | barrier (kcal/mol) | kind |
|---|---|---|
| C/C=C\[C@H](N)[C@@](S)(CC)OO | 37.1 ± 0.8 | addition |
| CC[C@H](O)[C@H](N)[C@]1(CC)OS1 | 48.4 ± 0.9 |  |


CSC.NC1=CCC=N1

| product | barrier (kcal/mol) | kind |
|---|---|---|
| CSCC1CCC(N)=N1 | 48.5 ± 0.6 | addition |
| CSCC1CCN=C1N | 50.6 ± 2.1 | addition |


C=C(N)/C=C(\C)SC

| product | barrier (kcal/mol) | kind |
|---|---|---|
| C=C(/C=C(\C)N)SC | 33.5 ± 0.6 | [1,5] hydrogen shift |
| C/C(N)=C\C1(C)CS1 | 69.5 ± 0.6 |  |
| CS[C@H](C)[C@@H]1CC1=N | 72.6 ± 2.1 |  |
| [CH-]=C([NH3+])/C=C(\C)SC | 75.2 ± 0.6 | [1,3] hydrogen shift |
| C[SH+][C-]1C=C(N)CC1 | 96.5 ± 2.1 |  |


NC1=NC1Cl

| product | barrier (kcal/mol) | kind |
|---|---|---|
| Cl.N=C1C=N1 | 33.0 ± 0.4 | loss of hydrogen chloride |
| NC1(Cl)C=N1 | 34.0 ± 0.4 | [1,3] shift of a group |
| N#CC(N)Cl | 71.2 ± 2.0 |  |
| N=C1NC1Cl | 78.3 ± 0.3 | [1,3] hydrogen shift |